Lowest calculated barriers found (gas phase, electronic energies; reactants and products apart; closed-shell steps only; machine-learned potential)

**C=C/C=C/B(O)O.O=[O+][O-]**

| product | barrier (kJ/mol) | reaction energy (kJ/mol) | kind |
|---|---|---|---|
| C=C[C@@H]1OOO[C@H]1B(O)O | 13 ± 3 | -222 ± 3 | [3+2] cycloaddition |
| OB(O)/C=C/C1COOO1 | 20 ± 3 | -217 ± 3 | [3+2] cycloaddition |

**CC(=O)/C(C)=C/C1CCC1**

| product | barrier (kJ/mol) | reaction energy (kJ/mol) | kind |
|---|---|---|---|
| C=C(/C=C/CCC)C(C)=O | 259 ± 2 | -13 ± 2 |  |
| CC#CC1CCC1.C[C]O | 419 ± 2 | 387 ± 2 |  |

**C=C(C)C(=C)C.CN(C)C**

| product | barrier (kJ/mol) | reaction energy (kJ/mol) | kind |
|---|---|---|---|
| C=C(C)C(C)(C)CN(C)C | 295 ± 3 | -72 ± 3 |  |
| C=C(C)C(C)(CC)N(C)C | 386 ± 3 | -74 ± 3 |  |

**FC1=CN2CC2=N1.O=C=C=NO**

| product | barrier (kJ/mol) | reaction energy (kJ/mol) | kind |
|---|---|---|---|
| O=C=C([N-]O)C1C(F)=[N+]=C2CN21 | 77 ± 4 | -12 ± 9 | addition |
| O=C=C(N=O)C1(F)CN2CC2=N1 | 137 ± 4 | -119 ± 4 | addition |